Calculated reaction path (electronic energies, gas phase; ±0.5 kcal/mol)

C=O → [C-]#[O+].[H][H] (loss of hydrogen)

Reactant (Å):
C -0.064 0.009 0.041
O 1.075 0.327 0.265
H -0.841 0.057 0.817
H -0.380 -0.344 -0.953

Transition state (Å), 86.4 kcal/mol above it:
C 0.394 0.057 -0.151
O 1.051 0.451 0.726
H -1.204 -0.158 0.343
H -0.451 -0.300 -0.747

Product (Å), at +5.2 kcal/mol:
C 1.647 0.408 0.104
O 1.827 0.749 1.165
H -2.063 -0.681 -0.818
H -1.620 -0.427 -0.280

Changing bonds at start, saddle and product (Å; atoms numbered as listed): C1-H3 1.10, 1.69, 3.98; C1-H4 1.10, 1.09, 3.39; H3-H4 1.87, 1.33, 0.74


CC(C)(C)c1ccco1.[Cl-] → CC(C)(C)C=C=CC=O.[Cl-]

Reactant (Å):
C 0.523 -2.164 -1.896
C -0.370 -1.473 -1.011
C 0.321 -0.402 -0.545
O 1.590 -0.382 -1.079
C 1.683 -1.465 -1.899
C -0.003 0.656 0.468
C 0.742 1.951 0.142
C -1.510 0.909 0.465
C 0.421 0.159 1.856
H 0.319 -3.063 -2.451
H -1.377 -1.759 -0.721
H 2.621 -1.584 -2.411
H 1.821 1.807 0.168
H 0.474 2.715 0.873
H 0.470 2.312 -0.850
H -1.826 1.315 -0.497
H -2.084 -0.003 0.649
H -1.753 1.637 1.243
H 0.220 0.928 2.605
H -0.141 -0.737 2.120
H 1.487 -0.074 1.877
Cl -3.446 -2.225 0.517

Transition state (Å), 63.6 kcal/mol above it:
C 0.812 -2.100 -1.909
C -0.079 -1.439 -1.026
C -0.042 -0.357 -0.390
O 2.296 -0.307 -1.517
C 2.006 -1.400 -2.075
C -0.248 0.696 0.604
C 0.622 1.898 0.216
C -1.731 1.090 0.594
C 0.148 0.199 1.999
H 0.591 -3.029 -2.404
H -1.274 -1.983 -0.640
H 2.741 -1.851 -2.763
H 1.663 1.595 0.132
H 0.516 2.677 0.974
H 0.313 2.293 -0.751
H -2.009 1.493 -0.379
H -2.361 0.224 0.797
H -1.910 1.851 1.357
H -0.006 0.989 2.740
H -0.456 -0.665 2.274
H 1.196 -0.095 2.008
Cl -2.605 -2.716 -0.218

Product (Å), at +26.2 kcal/mol:
C 1.162 -0.770 -2.448
C 0.534 -0.833 -1.283
C -0.099 -0.892 -0.154
O 3.428 -0.652 -1.675
C 2.620 -0.721 -2.579
C -0.527 0.316 0.659
C -0.039 1.617 0.035
C -2.055 0.302 0.741
C 0.054 0.145 2.064
H 0.596 -0.763 -3.372
H -0.382 -1.861 0.285
H 2.976 -0.740 -3.628
H 1.050 1.634 -0.033
H -0.362 2.464 0.643
H -0.443 1.745 -0.971
H -2.492 0.439 -0.250
H -2.394 -0.651 1.151
H -2.397 1.117 1.384
H -0.287 0.962 2.704
H -0.281 -0.804 2.486
H 1.144 0.159 2.034
Cl -1.624 -3.152 1.831

Bond lengths, start to saddle to product (Å; atoms in order): C2-H11 1.09, 1.37, 2.09; C3-O4 1.38, 2.60, 3.85; C3-H11 2.18, 2.06, 1.10